[1,3] shift of a group, calculated barrier (electronic energies, gas phase; closed-shell steps only; machine-learned potential)

(barrier; kcal/mol)
CO/C=C\CBr | C=CC(Br)OC | 34.2 ± 0.5
CS/C=C/CBr | C=CC(Br)SC | 34.5 ± 0.4
ONC1=C=CC(O)SC1 | N=C1CSC(O)C=C1O | 35.0 ± 2.1
O=C=C(CO)N=O | C=C(N=O)C(=O)O | 44.2 ± 0.5
[SiH3]/C=C/CBr | C=CC([SiH3])Br | 47.0 ± 2.0
FC/C=C/CBr | C=CC(Br)CF | 47.2 ± 2.1
C=C1C(C)CCN1O | CC1CCN=C1CO | 48.7 ± 2.1
CC(=O)/C=C\CBr | C=CC(Br)C(C)=O | 49.9 ± 2.1
CC=C=C1CC(Cl)O1 | C/C=C1\C(=O)CC1Cl | 50.5 ± 2.1
C=CN(S)C(C)(C)C=O | CC(C)(C=O)/N=C/CS | 50.9 ± 2.1
CCC(C=O)C=O | CC/C=C\OC=O | 51.0 ± 0.3
COC1C(O)=CSN1C | CO[C@@H]1N(C)[C@@]1(O)C=S | 54.1 ± 2.1
C=C=C1CP1 | C1#CCPC1 | 56.0 ± 2.0
C/C=C(\OC)N(C)N | C/C=C(\[O-])[N+](C)(C)N | 59.9 ± 0.6
NC(=O)/C=C\CBr | NC(C=C=O)CBr | 63.8 ± 0.5